[R]C1=CC(=O)C=CC1=O with methylamine (addition): calculated barriers against R (electronic energies, gas phase; relative to separate molecules; lowest routes found; from a machine-learned potential, ±0.9 kcal/mol)

R = chloro: CN.O=C1C=CC(=O)C(Cl)=C1 → CNC1(Cl)CC(=O)C=CC1=O

barrier, kcal/mol
CN.O=CC1=CC(=O)C=CC1=O → CNC1(C=O)CC(=O)C=CC1=O: 35
CN.N#CC1=CC(=O)C=CC1=O → CNC1(C#N)CC(=O)C=CC1=O: 37
CN.O=C1C=CC(=O)C(Cl)=C1 → CNC1(Cl)CC(=O)C=CC1=O: 40
CN.O=C1C=CC(=O)C(C2CCC2)=C1 → CNC1(C2CCC2)CC(=O)C=CC1=O: 40
CN.O=C1C=CC(=O)C(B(O)O)=C1 → CNC1(B(O)O)CC(=O)C=CC1=O: 44